Calculated reaction energies (gas phase, electronic energies; relative to the pair in contact; products in contact; ±3 kJ/mol)

reaction, reaction energy (kJ/mol)
CC#[O+].C[Si](C)(Cl)CN>>CC(=O)Cl.C[Si]1(C)C[NH2+]1,-28
C[Si](C)(C)C[Si](C)(C)Cl.O=[N+]=O>>C[N+](=O)O[Si](C)(Cl)C[Si](C)(C)C,-283
C[Si](C)(Cl)Cc1ccc(C(F)(F)F)cc1.[O-]O>>C=[Si-](C)(Cl)Cc1ccc(C(F)(F)F)cc1.OO,18
CC#[O+].CC(C)C[Si](C)(C)Cl>>C/C(Cl)=[O+]/[Si](C)(C)CC(C)C,-45
CC#[O+].CC(C)C[Si](C)(C)Cl>>CC=O.C[C+](C)C[Si](C)(C)Cl,-36
CC#[O+].CC(C)C[Si](C)(C)Cl>>CC(C)=O.C[CH+]C[Si](C)(C)Cl,-22
CC(=O)OC[Si](C)(C)Cl.[CH2-]C#N>>CC#N.[CH2-][Si](C)(Cl)COC(C)=O,-4
CC(=O)OC[Si](C)(C)Cl.[CH2-]C#N>>CC#N.CC(=O)O[CH-][Si](C)(C)Cl,16
C[Si](C)(Cl)Cc1cccs1.[Br-]>>C[Si](C)(Cl)C/C([S-])=C/C=C/Br,128
C[Si](C)(Cl)Cc1cccs1.[Br-]>>C[Si](C)(Cl)C=C=C/C=C\S.[Br-],157